Computed reactions, easiest found (gas phase, electronic energies; relative to separate molecules; products apart, ions in contact; machine-learned potential)

reaction, barrier, reaction energy (kJ/mol)
C[BH-](C)OC(C)=[NH2+]>>CB(C)OC(C)N  74 ± 2  -92 ± 2
C[BH-](C)OC(C)=[NH2+]>>C.CBOC(C)=N  122 ± 2  -5 ± 2
C[BH-](C)OC(C)=[NH2+]>>CBOC(C)(C)N  156 ± 2  -63 ± 2
C[BH-](C)OC(C)=[NH2+]>>C.C=C(N)OBC  206 ± 2  +32 ± 2
C[BH-](C)OC(C)=[NH2+]>>CBC.CC(=N)O  217 ± 2  +113 ± 2
BC1C=NC1.CC(O)(F)BO>>B[C@@H]1CN[C@H]1OB[C@](C)(O)F  110 ± 3  -50 ± 3
CSN/C(C)=N\CC(C)O>>CSN[C@@]1(C)NC[C@@H](C)O1  192 ± 3  -24 ± 3
CSN/C(C)=N\CC(C)O>>CC(=N)/N=C/C(C)O.CS  224 ± 3  +36 ± 3
CSN/C(C)=N\CC(C)O>>C/C(N)=N/CC(C)O.C=S  253 ± 3  +46 ± 3
CSN/C(C)=N\CC(C)O>>C=NC(C)NSC.CC=O  253 ± 3  +107 ± 3
CSN/C(C)=N\CC(C)O>>C/C=C/N=C(/C)NSC.O  304 ± 3  +52 ± 3
CSN/C(C)=N\CC(C)O>>[CH2-][SH+]N/C(C)=N\CC(C)O  309 ± 3  +212 ± 3
C=C=c1ocnc1=C.N/C=C(\S)CO>>C=C=C1[O+]=CN=C1C.N/C=C(\[S-])CO  53 ± 4  +26 ± 9
C=C=c1ocnc1=C.N/C=C(\S)CO>>C=C=C1OC=N[C@@H]1C[C@H](N)C(=S)CO  113 ± 4  -75 ± 4